Computed reactions and their energies (gas phase, electronic energies; relative to separate molecules; closed-shell steps only; ±0.04 eV)

# CON=C=CCl.OC1(Br)CCS1
  CO/N=C(/CCl)OC1(Br)CCS1   ΔE -1.64 eV  (addition)